Calculated barriers (gas phase, electronic energies; closed-shell steps only)

**C[C@H]1O[C@H](C=O)[C@H]1C=S**

| product | barrier (kcal/mol) |
|---|---|
| CC=O.O=C/C=C/C=S | 57 ± 2 |
| C/C=C\C=S.O=CC=O | 57 ± 1 |
| CC(/C=C/S)OC=C=O | 58 ± 1 |
| CC(C=C=S)O/C=C/O | 67 ± 1 |


**CC(C)(OCO)SC#N**

| product | barrier (kcal/mol) |
|---|---|
| CC(C)(N=C=S)OCO | 26 ± 1 |
| C=C(C)OCO.N=C=S | 34 ± 1 |
| CC(C)=O.OCN=C=S | 42 ± 1 |
| C=O.CC(C)(O)SC#N | 49 ± 1 |
| C=C(C)SC#N.OCO | 72 ± 1 |


**C/C=C(O)/C(C)=N/O**

| product | barrier (kcal/mol) |
|---|---|
| C[C@H]1C(=O)[C@@]1(C)NO | 47 ± 1 |
| CC1=C(O)C(C)N1O | 47 ± 1 |


**CC(=O)CC(=O)C(C)O**

| product | barrier (kcal/mol) |
|---|---|
| C[C@H]1O[C@@](C)(O)CC1=O | 39 ± 1 |
| C=C(O)C(C)O.C=C=O | 58 ± 1 |
| C=C(O)CC(=O)C(C)O | 71 ± 1 |
| C=CC(=O)CC(C)=O.O | 72 ± 1 |
| C.CC1OC(=O)CC1=O | 75 ± 1 |
| CC(=O)OC(C)C(C)=O | 80 ± 1 |
| C.CC(=O)CC(=O)C=O | 94 ± 1 |